Easiest reactions found, calculated (gas phase, no zero-point energy; relative to separate molecules; products apart, ions in contact; closed-shell steps only)

Start: Nc1ccc(CN=C=S)cc1.O=[N+]([O-])O

| product | barrier (kJ/mol) | reaction energy (kJ/mol) | kind |
|---|---|---|---|
| NC1=CC=C(CN=C=S)[C@@H]2ON(O)O[C@H]12 | 181 ± 4 | 82 ± 4 | [3+2] cycloaddition |
| Nc1ccc(C/N=C2\ON(O)OS2)cc1 | 184 ± 4 | 91 ± 4 | [3+2] cycloaddition |

Start: C=[N+](C)[O-].O=CCN=C=S

| product | barrier (kJ/mol) | reaction energy (kJ/mol) | kind |
|---|---|---|---|
| CN1CS/C(=N/CC=O)O1 | 40 ± 3 | -86 ± 3 | [3+2] cycloaddition |
| C=NC.O=CCN=C=S=O | 234 ± 3 | 55 ± 3 | substitution at oxygen |
| C=N[O-].C[S+]=C=NCC=O | 277 ± 9 | 243 ± 9 | substitution at carbon |

Start: C=[N+](C)[O-].C[Si](C)(C)CN=C=S

| product | barrier (kJ/mol) | reaction energy (kJ/mol) | kind |
|---|---|---|---|
| C=[N+](C)[S-].C[Si](C)(C)CN=C=O | 181 ± 9 | -102 ± 4 |  |

Start: C=[N+](C)[O-].CS(=O)(=O)CN=C=S

| product | barrier (kJ/mol) | reaction energy (kJ/mol) | kind |
|---|---|---|---|
| C=NC.COS(=O)(=O)CN=C=S | 313 ± 4 | -125 ± 4 |  |

Start: C#CCN=C=S.C=[N+](C)[O-]

| product | barrier (kJ/mol) | reaction energy (kJ/mol) | kind |
|---|---|---|---|
| C#CCN(C#[S+])CN(C)[O-] | 115 ± 9 | 99 ± 9 | addition |
| C#C/C=N/C#[S+].CN(C)[O-] | 131 ± 9 | 96 ± 9 | hydrogen transfer between molecules |

Start: C=[N+](C)[O-].[SiH3]CN=C=S

| product | barrier (kJ/mol) | reaction energy (kJ/mol) | kind |
|---|---|---|---|
| C=NC.[SiH3]OCN=C=S | 132 ± 3 | -223 ± 3 |  |
| CN([O-])CN(C#[S+])C[SiH3] | 137 ± 9 | 97 ± 9 | addition |
| C=[N+](C)OC[SiH3].N#C[S-] | 248 ± 3 | 42 ± 3 | substitution at carbon |

Start: CN=C=S.O=[O+][O-]

| product | barrier (kJ/mol) | reaction energy (kJ/mol) | kind |
|---|---|---|---|
| C/N=C1\OOOS1 | 56 ± 2 | -104 ± 2 | [3+2] cycloaddition |

Start: COCN=C=S.O=[O+][O-]

| product | barrier (kJ/mol) | reaction energy (kJ/mol) | kind |
|---|---|---|---|
| COC/N=C1\OOOS1 | 58 ± 3 | -105 ± 3 | [3+2] cycloaddition |
| COC(N=C=S)OOO | 79 ± 9 | -203 ± 3 | addition |
| OOOCOCN=C=S | 95 ± 9 | -203 ± 3 | addition |